Calculated reactions (gas phase, electronic energies; relative to separate molecules; machine-learned potential, ±0.6 kcal/mol)

{"reactant": "N=CCONO.OCC1=NOC1", "reactions_kcal_mol": [{"product": "OCC1(N/C=C\\ONO)CON1", "barrier": 32, "type": "addition"}]}

* * *

{"reactant": "C=C(ON)/C(N)=C\\S", "reactions_kcal_mol": [{"product": "C/C(ON)=C(/N)C=S", "barrier": 21, "type": "[1,5] hydrogen shift"}, {"product": "C/C(ON)=C(\\N)C=S", "barrier": 35, "type": "[1,5] hydrogen shift"}, {"product": "C=C=C(N)C=S.NO", "barrier": 47}, {"product": "C=C(ON)C(=N)CS", "barrier": 58, "type": "[1,3] hydrogen shift"}, {"product": "C=C=C(N)CS.N=O", "barrier": 61}]}